Computed barriers and reaction energies (gas phase, no zero-point energy; relative to the pair in contact; products in contact; ±0.7 kcal/mol)

reactant: COC[C:1](O)=[O:2].[N+](=[N-:3])=[N-:4]
product: COC[C:1]1(O)[O:2][N-:3]N=[N:4]1
bonds: formed C1–N4, O2–N3
barrier: 46 kcal/mol
reaction energy: 42 kcal/mol

reactant: O=C(O)C[O:1][CH3:2].[N-]=[N+]=[N-:3]
product: O=C(O)C[O-:1].[N-]=[N+]=[N:3][CH3:2]
bonds: broken O1–C2; formed C2–N3
barrier: 50 kcal/mol
reaction energy: 33 kcal/mol